[1,4] shift of a group: 4 computed examples (gas phase, no zero-point energy; closed-shell steps only; machine-learned potential, ±0.6 kcal/mol)

(reaction energy; kcal/mol)
- CN(C)CSSC[N+](=O)[O-] → CN(C)CS(=O)SCN=O: 11.5
- COC1=[O+]C[B-]1(O)Cl → COC(=O)[B-]1(Cl)C[OH+]1: 4.8
- N#CCSSC[N+](=O)[O-] → N#CCS(=O)SCN=O: 10.8
- O=[N+]([O-])CSSCCO → O=NCSS(=O)CCO: 10.5